Calculated barriers (gas phase, electronic energies; relative to separate molecules; closed-shell steps only)

From COCOC#CN(C)OC
1. C=O.CN=C=COCOC; barrier 22.5 ± 0.7 kcal/mol
2. C=O.CNC#COCOC; barrier 39.4 ± 2.1 kcal/mol
3. CN=C=C(OC)OCOC; barrier 40.6 ± 0.7 kcal/mol

From B/C(=N\C=C\CC)OC#N
1. CCC1BC(OC#N)=NC1; barrier 18.6 ± 0.7 kcal/mol
2. B[C@@]1(OC#N)N=C[C@H]1CC; barrier 20.1 ± 0.7 kcal/mol
3. CC[C@@H]1B[C@@H](OC#N)N=C1; barrier 68.5 ± 0.7 kcal/mol

From B[C@@H](C)C(=C)[C@H](C)C=O
1. C[C@@H]1B[C@@]1(C)[C@H](C)C=O; barrier 23.6 ± 0.7 kcal/mol
2. CC1C=[O+][BH-]2C(C)C21C; barrier 26.7 ± 0.7 kcal/mol
3. B/C(C)=C1/C[C@H](O)[C@H]1C; barrier 42.4 ± 0.7 kcal/mol

From ClC1=NSCCN1
1. ClC1=N[SH+]CC[N-]1; barrier 49.4 ± 0.5 kcal/mol
2. C1=NCCSN=1.Cl; barrier 55.7 ± 0.5 kcal/mol
3. [NH-]/C(Cl)=N\[S+]1CC1; barrier 63.9 ± 0.5 kcal/mol
4. C=N/C(Cl)=N\SC; barrier 106.1 ± 0.5 kcal/mol

From B.c1coc(C2CN2)c1
1. B[C@@]1([C@@H]2CN2)C=CCO1; barrier 25.5 ± 0.6 kcal/mol
2. B[C@@]1([C@H]2CN2)C=CCO1; barrier 26.6 ± 0.7 kcal/mol

From C#CNN(C)C(C)N
1. C/N=C(\C)N.C=C=N; barrier 35.1 ± 0.6 kcal/mol
2. C=C=N.C=NC(C)N; barrier 40.1 ± 0.6 kcal/mol
3. CC(N)[N+]1(C)C=[C-]N1; barrier 54.8 ± 0.6 kcal/mol
4. CC1NC[C]NN1C; barrier 57.7 ± 0.6 kcal/mol

From C#[N+][O-].N#Cc1ccc(C2CN2)cc1
1. N#CC1=CC=C([C@@H]2CN2)[C@@H]2ON=C[C@H]12; barrier 19.5 ± 1.0 kcal/mol
2. N#CC1=C[C@@H]2C=NO[C@]2([C@@H]2CN2)C=C1; barrier 20.7 ± 1.0 kcal/mol

From C=[N+](C)[O-].FC(F)(F)C1CN1
1. CN1CNC(C(F)(F)F)CO1; barrier 51.1 ± 0.8 kcal/mol

From O=C1CCC(=O)SC1
1. O=C1CCC(O)=CS1; barrier 66.2 ± 0.6 kcal/mol
2. O=C1CC=C(O)SC1; barrier 68.4 ± 0.6 kcal/mol
3. O=C1CC=C(O)CS1; barrier 69.8 ± 0.6 kcal/mol
4. O=C1CS[C@@]2(O)C[C@@H]12; barrier 88.9 ± 0.6 kcal/mol

From C=C1CC(CC)CC(Br)=C1C
1. C=C1C[C@@H]2CC[C@@]1(C)[C@H](Br)C2; barrier 68.2 ± 2.1 kcal/mol
2. Br.C=C1CC(CC)C=C=C1C; barrier 79.8 ± 0.8 kcal/mol

From COC(CCN)=C(C)C
1. C=CC(OC)=C(C)C.N; barrier 71.4 ± 0.6 kcal/mol
2. C=O.CC(C)=CCCN; barrier 103.5 ± 0.7 kcal/mol

From C[C@@H]1CC(=O)[C@@]1(C)Cl
1. C/C=C(\C)Cl.C=C=O; barrier 49.5 ± 0.6 kcal/mol
2. C=CC/C(O)=C(/C)Cl; barrier 51.9 ± 0.6 kcal/mol
3. C=CC.CC(Cl)=C=O; barrier 53.9 ± 0.6 kcal/mol
4. CC1=C(C)C(=O)C1.Cl; barrier 59.3 ± 0.6 kcal/mol
5. C[C@@H](Cl)[C@@]1(C)CC1=O; barrier 76.3 ± 0.6 kcal/mol
6. C[C@@H]1C=C(O)[C@@]1(C)Cl; barrier 81.4 ± 0.6 kcal/mol